Calculated barriers for different R in [R]C=COCC(=C)C(F)F ([3,3] sigmatropic shift) (gas phase, electronic energies; lowest routes found; machine-learned potential, ±4 kJ/mol)

R = cyclopropyl: C=C(CO/C=C/C1CC1)C(F)F → C=C(CC(C=O)C1CC1)C(F)F

barrier, kJ/mol
C=C(CO/C=C/C1CC1)C(F)F → C=C(CC(C=O)C1CC1)C(F)F: 119
C=C(CO/C=C/CC(=O)O)C(F)F → C=C(CC(C=O)CC(=O)O)C(F)F: 119
C=C(CO/C=C/C(C)(C)C)C(F)F → C=C(CC(C=O)C(C)(C)C)C(F)F: 129
C=C(CO/C=C/C(F)(F)F)C(F)F → C=C(CC(C=O)C(F)(F)F)C(F)F: 133
C=COCC(=C)C(F)F → C=C(CCC=O)C(F)F: 144